Computed reactions and barriers (gas phase, electronic energies; relative to separate molecules; closed-shell steps only; from a machine-learned potential, ±0.9 kcal/mol)

C1=[CH:3]C[CH:4]=C1.CO[S:1](=O)(OC)=[O:2] → CO[S:1]1(=O)(OC)[O:2][CH:4]2C=C[CH:3]1C2 ([4+2] cycloaddition): formed S1–C3, O2–C4; ΔE +47.2 kcal/mol, Ea = 66.2 kcal/mol